Loss of hydrogen cyanide, calculated (gas phase, no zero-point energy; products apart; closed-shell steps only)

reaction energy in kcal/mol
C=NN(C)C(=N)CC | C#N.CC/C(N)=N\C | -8.9 ± 0.6
C=NC(C)=C=C(C)C | C#N.CC#CC(C)C | 3.5 ± 0.6
C=C=C(C=N)OCC(C)(C)C | C#N.CC#COCC(C)(C)C | 19.8 ± 0.8
C=N[C@@]1(O)C=C[C@]12CCCO2 | C#N.OC1=CCC12CCCO2 | 4.7 ± 0.8
CN1CCC1OC=N | C#N.CN1CCC1O | 10.3 ± 0.6
CC(C)[SiH2]OCC#N | C#N.C=[O+][SiH-]C(C)C | 78.3 ± 2.1
CO[SiH2]C#N | C#N.C[O+]=[SiH-] | 54.3 ± 0.4
C[C@@H]1CCC(=O)[C@H]1OC#N | C#N.CC1CCC(=O)C1=O | 3.0 ± 0.7